Lowest calculated barriers found (gas phase, electronic energies; reactants and products apart; closed-shell steps only; ±0.7 kcal/mol)

reactant: C/C(O)=C(/N)F.[SiH3]C1C=C1
product: C[C@@](O)(C(=N)F)[C@@H]1C[C@H]1[SiH3]
reaction energy: -64.7 kcal/mol
barrier: 15.8 kcal/mol

reactant: C/C(O)=C(/N)F.[SiH3]C1C=C1
product: C[C@@](O)([SiH2]C1C=C1)[C@H](N)F
reaction energy: -29.3 kcal/mol
barrier: 57.5 kcal/mol

reactant: CN(C)CC(C)(C)CO
product: C=O.CC(C)CN(C)C
reaction energy: 21.7 kcal/mol
barrier: 95.6 kcal/mol